Calculated reactions and barriers (gas phase, no zero-point energy; relative to separate molecules; products in contact; machine-learned potential)

CS/[CH:1]=C\[CH2:2]Cl.[CH:3]#[N:4]>>CS[CH:1](/C=[CH:2]/Cl)[CH:3]=[NH:4]
broken C2–H5; formed C1–C3, H5–N4
barrier 38.9 ± 0.6 kcal/mol, reaction energy -7.5 ± 0.6 kcal/mol

CS/[CH:1]=C\[CH2:2]Cl.[CH:3]#[N:4]>>CS[CH:1](/C=[CH:2]\Cl)[CH:3]=[NH:4]
broken C2–H5; formed C1–C3, H5–N4
barrier 43.3 ± 0.6 kcal/mol, reaction energy -6.9 ± 0.6 kcal/mol

CS/[CH:1]=C\[CH2:2]Cl.[CH:3]#[N:4]>>CS[CH:1](/C=[CH:2]/Cl)[N:4]=[CH2:3]
broken C2–H5; formed C1–N4, H5–C3
barrier 47.5 ± 0.6 kcal/mol, reaction energy -0.1 ± 0.6 kcal/mol

CS/[CH:1]=C\[CH2:2]Cl.[CH:3]#[N:4]>>CS[CH:1](/C=[CH:2]\Cl)[N:4]=[CH2:3]
broken C2–H5; formed C1–N4, H5–C3
barrier 52.0 ± 0.6 kcal/mol, reaction energy -0.2 ± 0.6 kcal/mol

CS/[CH:1]=[CH:2]\[CH2:3][Cl:4].[CH:5]#[N:6]>>CS[C@@H:1]1[C@H:2]([Cl:4])[CH2:3][N:6]=[CH:5]1
broken C3–Cl4; formed C1–C5, C2–Cl4, C3–N6
barrier 61.2 ± 0.6 kcal/mol, reaction energy -21.5 ± 0.6 kcal/mol

ClC/[CH:1]=C\[S:2][CH3:3].[CH:4]#[N:5]>>ClC[CH:1](C=[S:2])/[N:5]=[CH:4]\[CH3:3]
broken S2–C3; formed C1–N5, C3–C4
barrier 73.6 ± 0.6 kcal/mol, reaction energy -5.7 ± 0.6 kcal/mol

CC1C(O)=[C:1]1S.CN(C[SH:2])SN>>CN(C[S-:2])SN.C[C@@H]1C(=[OH+])[C@@H:1]1S
broken S2–H3; formed C1–H3
barrier 29.0 ± 2.2 kcal/mol, reaction energy +25.6 ± 2.2 kcal/mol